Partners for O/C=C/F: lowest computed barriers found (gas phase, no zero-point energy; reactants and products apart; closed-shell steps only; from a machine-learned potential)

| partner | products | barrier (kJ/mol) | reaction energy (kJ/mol) |
|---|---|---|---|
| acetic acid | CC(=O)O.O=CCF | 54 ± 2 | -43 ± 2 |
| dimethylamine | CNC.O=CCF | 67 ± 2 | -43 ± 2 |
| performic acid | O=CO.O[C@H]1O[C@@H]1F | 69 ± 2 | -256 ± 2 |
| vinyl alcohol | C[C@H](O)[C@H](F)C=O | 94 ± 2 | -155 ± 2 |
| cyclopentadiene | O=C[C@H](F)[C@@H]1C=CCC1 | 98 ± 3 | -139 ± 3 |
| 1-methoxybutadiene | C=C[C@H](COC)[C@@H](F)C=O | 123 ± 3 | -134 ± 3 |
| aniline | NC1=CC=C[C@H]([C@@H](F)C=O)C1 | 159 ± 3 | -25 ± 3 |
| pyridine | O=C[C@H](F)[C@H]1CC=CC=N1 | 176 ± 3 | -21 ± 3 |
| methanol | COC(O)CF | 214 ± 2 | -115 ± 2 |
| trimethylamine | CN(C)CC(O)CF | 246 ± 9 | -128 ± 2 |